Hydrogen transfer between molecules, calculated reaction energy (gas phase, electronic energies; relative to the pair in contact; products in contact; from a machine-learned potential)

reaction energy in kcal/mol
C=C=CC(C)C.[OH-] → O.[CH2-]C#CC(C)C: -4.5 ± 0.3
C#CC=C=C.C=C[O-] → C#C[CH-]C#C.C=CO: +1.7 ± 0.3
C=C=CN.[CH2-]C#N → C=C=C[NH-].CC#N: -3.3 ± 0.5
C=C=COC(C)=O.C=C[O-] → C=C=COC(=C)[O-].C=CO: +0.1 ± 0.4
C=C=CC#N.[C-]#N → C#C[CH-]C#N.C#N: +2.8 ± 0.5
C=C=Cc1ccncc1.C[S-] → CS.[CH-]=C=Cc1ccncc1: +4.2 ± 0.8
C=C=CC.[CH2-]C#N → CC#N.[CH2-]C#CC: +3.3 ± 0.5
C=C=CCC=C.[OH-] → O.[CH-]=CCC=C=C: +11.2 ± 0.3
C=C=CCN.C=C[O-] → C=CO.[CH-]=C=CCN: +12.1 ± 0.6
C=C=CCOC.[CH2-]C#N → C=[C-]/C=C/OC.CC#N: +7.6 ± 0.6